Ring closure (ring of 5), calculated barrier (gas phase, no zero-point energy)

(barrier; kJ/mol)
C#COC=C=C → C=C1C=[C-][O+]=C1: 103 ± 1
C=C(C)N(O)C#CSC1C=C1 → CC1=[N+](O)[C-]=C(SC2C=C2)C1: 128 ± 3
C#CC/C(C)=C(\N)[O-] → [CH-]=C1CC(C)=C([O-])[NH2+]1: 111 ± 2
O=C=C(F)C1=C(N=O)CC1 → O=C1C(F)=C2CCC2=[N+]1[O-]: 20 ± 3